Calculated relative energies of isomers, kJ/mol (gas phase, no zero-point energy; best shapes found; machine-learned potential, ±3 kJ/mol)

C/C=C(/CC)C(=S)NC < CCC1(CC)S/C1=N\C < C=[NH+]C([S-])=C(CC)CC
0, 60, 162